Addition: 15 computed examples (gas phase, electronic energies; relative to separate molecules; closed-shell steps only; from a machine-learned potential)

barrier, reaction energy in kcal/mol
CS(=O)(=O)[SiH2]Cl.O=CO | C=S(=O)(OC(O)O)[SiH2]Cl | 47.1 ± 0.7 | 43.8 ± 0.7
C=NB(C)CC.CNC(=O)F | C=NB(C)[C@H](C)[C@](O)(F)NC | 72.1 ± 0.8 | 4.3 ± 0.8
Cl[SiH2]c1ccncc1.[SiH4] | [SiH3]N1C=CC([SiH2]Cl)C=C1 | 52.8 ± 0.7 | -12.5 ± 0.7
C=CC=C.Cl[SiH2]c1ccco1 | C=CCC[SiH](Cl)c1ccco1 | 45.7 ± 0.8 | -30.5 ± 0.8
FC(F)[SiH2]Cl.c1ccncc1 | FC(F)[Si@H](Cl)[C@@H]1C=CCN=C1 | 38.6 ± 0.8 | -0.2 ± 0.8
C=CC(=C)OC.O=C[SiH2]Cl | CO/C(C)=C\C[SiH](Cl)C=O | 43.1 ± 0.7 | -32.4 ± 0.7
C=CC(=C)OC.O=C(O)[SiH2]Cl | C=CC(C)(OC)OC(=O)[SiH2]Cl | 20.2 ± 0.8 | -11.8 ± 0.8
C=CC(=C)C.ClC[SiH2]Cl | C/C=C(/C)CC(Cl)[SiH2]Cl | 52.7 ± 2.1 | -22.1 ± 0.6
C=P.S[SiH2]Cl | CPS[SiH2]Cl | 27.9 ± 0.4 | -40.0 ± 0.3
BO.C=C[SiH2]Cl | OBCC[SiH2]Cl | 15.2 ± 0.4 | -33.5 ± 0.4
CS.N#Cc1ccc([SiH2]Cl)cc1 | CSC1([SiH2]Cl)C=CC(C#N)=CC1 | 55.9 ± 0.8 | 10.6 ± 0.8
C=CC(=C)OC.F[SiH2]Cl | C=C[C@H](C[Si@@H](F)Cl)OC | 37.3 ± 0.7 | -27.2 ± 0.6
C1=CCC=C1.Cl[SiH2]c1cccs1 | Cl[Si@H](c1cccs1)[C@H]1C=CCC1 | 24.8 ± 0.9 | -29.3 ± 0.8
C=CO.OC[SiH2]Cl | OCC[SiH](Cl)CO | 41.5 ± 0.5 | -30.6 ± 0.5
C=CO.Cl[SiH2]Cc1ccccc1 | C=COC1CC=CC=C1C[SiH2]Cl | 64.7 ± 0.8 | 18.0 ± 0.8